Calculated reactions, lowest barriers found (electronic energies, gas phase; relative to separate molecules; from a machine-learned potential, ±4 kJ/mol)

product, reaction energy, barrier (kJ/mol)

# C=CC(=C)C=C.CC1=CNSC1
C=CC1=CC[C@@]2(C)CSN[C@H]2C1	-203	107  ([4+2] cycloaddition)